Lowest calculated barriers found (gas phase, electronic energies; products apart; closed-shell steps only; ±0.6 kcal/mol)

BCC(C)(CC)C(C)=O
→ BC[C@@]1(CC)C[C@]1(C)O: barrier 82.3 kcal/mol, ΔE 20.5 kcal/mol
→ BCC(=C)CC.CC=O: barrier 84.2 kcal/mol, ΔE 27.9 kcal/mol